Easiest reactions found, calculated (gas phase, electronic energies; relative to separate molecules; ±0.04 eV)

**COC1=CN(Cl)O1.N/C(S)=N/O**
* COC1(S/C(N)=N\O)CN(Cl)O1, barrier 1.03 eV, energy change -1.07 eV  (addition)
* CO[C@H]1ON(Cl)[C@@H]1N(O)C(N)=S, barrier 1.36 eV, energy change -1.49 eV  (addition)
* COC1(N/C(S)=N/O)CN(Cl)O1, barrier 1.64 eV, energy change -1.35 eV  (addition)